Substituent effects on [R]C#C with vinyl alcohol (addition), computed (gas phase, electronic energies; relative to separate molecules; lowest routes found; machine-learned potential)

R = fluoromethyl: C#CCF.C=CO → C=C(CF)CC=O

R,barrier / kcal/mol,reaction energy / kcal/mol
dimethylamino,18.4 ± 0.6,-51.6 ± 0.6
acetoxy,23.2 ± 0.4,-58.0 ± 0.4
fluoromethyl,25.3 ± 0.5,-48.4 ± 0.5
cyclobutyl,25.5 ± 0.4,-44.6 ± 0.4
dimethylphosphino,25.9 ± 0.6,-40.6 ± 0.6
mercapto,26.2 ± 0.4,-47.8 ± 0.4
trimethylsilyl,27.1 ± 0.6,-35.7 ± 0.6
silyl,27.2 ± 0.4,-37.0 ± 0.4
phenyl,27.2 ± 0.4,-44.0 ± 0.4
4-(trifluoromethyl)phenyl,27.4 ± 1.1,-44.2 ± 1.1
4-chlorophenyl,27.9 ± 0.8,-44.1 ± 0.8